Loss of chloride, calculated (gas phase, no zero-point energy; products in contact; closed-shell steps only; ±0.6 kcal/mol)

(barrier, reaction energy; kcal/mol)
Cl[C@@H]1C=C2CN[C@H]1CO2 | C1=CC23C[NH+]2C1CO3.[Cl-] | 24.0 | 14.7
C[C@@H]([C@H](N)CO)[C@H](Cl)CS | C/C(=C\CS)C([NH3+])CO.[Cl-] | 70.8 | 9.0
CN(C)/C(Cl)=N/CCl | CN(C)C=[N+]=CCl.[Cl-] | 54.2 | 21.5
CC(=N)[C@]1(Cl)N[C@@H](C)N1 | C/C=[NH+]\C(=N)C(C)=N.[Cl-] | 45.4 | 8.6